Hydrogen shift, calculated barrier (electronic energies, gas phase; closed-shell steps only)

barrier in kcal/mol
CC1N=CCCCN1 → CC1[N-]C=CCC[NH2+]1: 45 ± 1
O[C@@H]1OB[C@H](Br)P1 → OC1=[O+][BH2-]C(Br)P1: 49 ± 1
CCN1CN=CNC1 → CC[NH+]1CN=C[N-]C1: 55 ± 1
CC1=C(F)NC(=N)CS1 → CC1=C(F)[N-]C(=N)C[SH+]1: 59 ± 1
CB1SCCC1=O → C[BH-]1[S+]=CCC1=O: 60 ± 1
CC1=COCNC1=O → CC1=C([O-])[NH+]=COC1: 69 ± 1
NC1CN=CN1 → NC1C=N[CH-][NH2+]1: 74 ± 1
C[C@@H]1CC[C@@H](C)N1 → C[C@@H]1[CH-]C[C@@H](C)[NH2+]1: 75 ± 1
CN1CC=C(Br)C(=O)C1=S → C[N+]1=CC=C(Br)C(=O)C1[S-]: 82 ± 2
S=C=NC1COC1 → S=[C-]N=C1C[OH+]C1: 83 ± 1
NC1NNC12CC2 → N[C-]1N[NH2+]C12CC2: 87 ± 1
C[C@@]1(F)OC[C@@H]1F → CC1(F)[OH+]C[C-]1F: 94 ± 1